Computed reactions, easiest found (gas phase, no zero-point energy; reactants and products apart; closed-shell steps only)

{"reactant": "B.O=S(=O)(Cl)CCl", "reactions_kcal_mol": [{"product": "BCl.O=[SH](=O)CCl", "barrier": 25.4, "reaction_energy": -28.4, "error": 0.6}, {"product": "BOS(=O)CCl.Cl", "barrier": 38.9, "reaction_energy": -43.9, "error": 2.1}, {"product": "[BH3-][O+]=S(O)(Cl)=CCl", "barrier": 60.9, "reaction_energy": 36.4, "error": 0.5, "type": "addition"}]}

{"reactant": "B.N#CCS(=O)(=O)Cl", "reactions_kcal_mol": [{"product": "BO[SH](=O)(Cl)CC#N", "barrier": 19.6, "reaction_energy": -8.7, "error": 0.6, "type": "addition"}, {"product": "BCl.N#CC[SH](=O)=O", "barrier": 26.8, "reaction_energy": -28.8, "error": 0.7}, {"product": "BOS(=O)Cl.C=C=N", "barrier": 39.2, "reaction_energy": -23.6, "error": 0.6}]}

{"reactant": "FB(F)F.O=S(=O)(Cl)CCCO", "reactions_kcal_mol": [{"product": "O=S(Cl)OB(F)F.OCCCF", "barrier": 58.2, "reaction_energy": 20.4, "error": 0.9}]}

{"reactant": "CS(=O)(=O)Cl.FB(F)F", "reactions_kcal_mol": [{"product": "CF.O=S(Cl)OB(F)F", "barrier": 67.2, "reaction_energy": 22.5, "error": 0.6}]}

{"reactant": "C=C(C)CS(=O)(=O)Cl.FB(F)F", "reactions_kcal_mol": [{"product": "CC(CF)(CS(=O)(=O)Cl)B(F)F", "barrier": 47.0, "reaction_energy": 21.8, "error": 0.8}]}

{"reactant": "CCS(=O)(=O)Cl.FB(F)F", "reactions_kcal_mol": [{"product": "CCF.O=S(Cl)OB(F)F", "barrier": 55.3, "reaction_energy": 20.6, "error": 0.7}, {"product": "F.O=S(=O)(Cl)CCB(F)F", "barrier": 62.0, "reaction_energy": 32.2, "error": 0.7}]}

{"reactant": "FB(F)F.O=C(O)CCS(=O)(=O)Cl", "reactions_kcal_mol": [{"product": "F.O=C(CCS(=O)(=O)Cl)OB(F)F", "barrier": 33.9, "reaction_energy": 13.2, "error": 0.9}]}

{"reactant": "C1=CCC=C1.CC(=O)NCS(=O)(=O)Cl", "reactions_kcal_mol": [{"product": "CC(=O)N[C@H]([C@@H]1C=CCC1)S(=O)(=O)Cl", "barrier": 47.3, "reaction_energy": -22.3, "error": 1.0, "type": "addition"}, {"product": "CC(=O)NC=S(=O)(Cl)OC1C=CCC1", "barrier": 49.0, "reaction_energy": 33.2, "error": 1.0, "type": "addition"}, {"product": "C/C(=N/CS(=O)(=O)Cl)OC1CC=CC1", "barrier": 51.3, "reaction_energy": 2.4, "error": 1.0, "type": "addition"}]}